Calculated relative energies of isomers, kcal/mol (gas phase, no zero-point energy; best shapes found; from a machine-learned potential, ±0.5 kcal/mol)

| isomer | energy |
|---|---|
| C=C[C@H]1C(=C)C(=O)[C@H]1O | 0 |
| C=COC1C=C(C)C1=O | 2 |
| C=C1C(=O)[C@H]2O[C@@H](C)[C@@H]12 | 8 |
| OC1=C2CC[C@@H]3O[C@H]1[C@H]23 | 21 |

| isomer | energy |
|---|---|
| C=C(C)/C(C)=N/C(N)=C=CBr | 0 |
| C=C(C)/C=N\C(N)=C=C(C)Br | 5 |
| C=C(C)C(C)NC(=N)C#CBr | 7 |
| C=C(C)C(C)/N=C(/N)C#CBr | 8 |
| CC1N(C(=N)C#CBr)C1(C)C | 18 |

| isomer | energy |
|---|---|
| NC([O-])Cc1ccco1 | 0 |
| NC([O-])/C=C1\C=CCO1 | 16 |
| NC1(CC=O)C=C[CH-]O1 | 25 |
| N[C@H]([O-])[C@H]1[C@@H]2C=CO[C@@H]21 | 26 |

| isomer | energy |
|---|---|
| C=C(C)c1ccco1 | 0 |
| C=C(C)C#CCC=O | 34 |
| C=C(C)C#C/C=C/O | 38 |
| CC(C)=C=C=CC=O | 39 |
| C=C1C#CCCOC1 | 60 |